[R]CO with phosphaethene (addition): calculated barriers against R (gas phase, electronic energies; relative to separate molecules; lowest routes found; from a machine-learned potential, ±0.5 kcal/mol)

R = 4-fluorophenyl: C=P.OCc1ccc(F)cc1 → Fc1ccc(COCP)cc1

R,barrier relative to R = H / kcal/mol,reaction energy / kcal/mol
cyclobutyl,-0.7,-14.6
H,0.0,-13.9
trifluoromethyl,+5.5,-11.7
isopropyl,-0.7,-14.2
difluoromethyl,+8.2,-10.9
vinyl,+0.4,-13.9
4-fluorophenyl,+0.7,-14.0
ethynyl,+1.8,-14.3
tert-butyl,-0.9,-15.0
cyano,+4.7,-14.0
oxiranyl,+4.2,-11.3
bromo,+6.0,-14.6
methoxy,+3.8,-13.2
(R = H: 36.0 kcal/mol)